Computed reactions, easiest found (gas phase, electronic energies; relative to separate molecules; machine-learned potential, ±4 kJ/mol)

product, barrier, reaction energy (kJ/mol)

Reactions of NC(O)CCO.O=C=CC1NO1
N[C@@H](CCO)O/C(O)=C/[C@@H]1NO1	130	-61  (addition)
N[C@@H](O)CCO/C(O)=C/[C@H]1NO1	140	-67  (addition)